Calculated reactions (gas phase, no zero-point energy; reactants and products apart; machine-learned potential)

C/[C:1](CN)=N/[NH2:2].FC1([CH:4]=[O:3])NO1 → C[C@:1](CN)(N=[NH:2])[C@@H:4]([C@]1(F)NO1)[OH:3] (addition): broken N2-H5; formed C1-C4, H5-O3; Ea = 74 ± 4 kJ/mol; ΔE -51 ± 4 kJ/mol

CC(Br)(CN)[S:3][C:2](=O)[PH:1]C → CC(Br)(CN)[SH:3].C[P:1]=[C:2]=O (fragmentation): broken P1-H4, C2-S3; formed S3-H4; Ea = 193 ± 3 kJ/mol; ΔE +81 ± 3 kJ/mol

CPC(=O)S[C:1](CN)([CH3:2])[Br:3] → CPC(=O)S[C:1](CN)=[CH2:2].[BrH:3] (loss of hydrogen bromide): broken C1-Br3, C2-H4; formed Br3-H4; Ea = 203 ± 3 kJ/mol; ΔE +88 ± 3 kJ/mol

CC(Br)(CN)SC([PH:1]C)=[O:2] → CC(Br)(CN)S/C(=[P:1]\C)[OH:2] ([1,3] hydrogen shift): broken P1-H3; formed O2-H3; Ea = 217 ± 3 kJ/mol; ΔE +64 ± 3 kJ/mol

CPC(=[O:1])[S:2][C:3](Br)(CN)[CH3:4] → CPC([OH:1])=[S:2].NC[C:3](Br)=[CH2:4] (fragmentation): broken S2-C3, C4-H5; formed O1-H5; Ea = 223 ± 3 kJ/mol; ΔE +114 ± 3 kJ/mol

CC(Br)(C[NH2:3])S[C:2](=O)[PH:1]C → CC1(Br)C[NH:3][C:2](=O)S1.C[PH2:1] (fragmentation): broken P1-C2, N3-H4; formed P1-H4, C2-N3; Ea = 238 ± 3 kJ/mol; ΔE -12 ± 3 kJ/mol

CPC(=[O:1])[S:2][C:3](C)(Br)CN → CPC([O:1][C:3](C)(Br)CN)=[S:2] ([1,3] shift of a group): broken S2-C3; formed O1-C3; Ea = 244 ± 3 kJ/mol; ΔE +49 ± 3 kJ/mol

N/N=C1\[CH2:1][CH:2]1N → N[N-]C(=[CH2:1])[CH:2]=[NH2+] (ring opening): broken C1-C2; Ea = 59 ± 2 kJ/mol; ΔE +39 ± 9 kJ/mol

C[C:3]#[C:4]CN=N.O=C[CH2:2]C(Cl)=[CH2:1] → C/[CH:3]=[C:4](\CN=N)[CH2:1]/C(Cl)=[CH:2]/C=O (addition): broken C2-H5; formed C1-C4, H5-C3; Ea = 132 ± 4 kJ/mol; ΔE -171 ± 4 kJ/mol